Ring closure (ring of 4): 11 computed examples (gas phase, no zero-point energy; closed-shell steps only; machine-learned potential, ±0.02 eV)

barrier, reaction energy in eV
- C=C=C/C(=C/Cl)CC → C=C1C=C(CC)C1Cl: 1.31, -0.34
- O=NC1=COCO1 → C1OC2=NOC2O1: 1.57, +0.84
- C=C(Cl)C(=C)C#CCl → ClC#CC1=C(Cl)CC1: 1.82, +0.22
- C=C(N=N)C(N)F → NC(F)C1=NNC1: 2.03, +0.29
- C=C/C(C(N)=O)=C(/C)Cl → CC1(Cl)CC=C1C(N)=O: 2.08, +0.20
- C=C(SC)/C(F)=C(/C)N → CSC1=C(F)C(C)(N)C1: 2.08, +0.41
- C=C(C)C(=C)/N=C\O → C=C(C)C1=NC(O)C1: 2.26, +0.43
- C=C(C)C1=CCON1 → CC1=C2NOCC2C1: 2.29, +0.95
- C#C/C(N=C)=C(/N)O → C#CC1=NCC1(N)O: 2.35, +0.81
- C#CC(N)C=O → O=CC1[C-]=C[NH2+]1: 2.45, +2.26
- C#CC(N)SNCN → NCNSC1[C-]=C[NH2+]1: 2.69, +2.51